Calculated reactions, lowest barriers found (electronic energies, gas phase; products apart; closed-shell steps only)

reaction, reaction energy, barrier (kJ/mol)
C[C@H]1OC[C@@H](N)CN1C >> C=CN(C)CC(N)CO  58 ± 3  256 ± 3
C[C@H]1OC[C@@H](N)CN1C >> CC1OCC=CN1C.N  57 ± 3  314 ± 3
C[C@H]1OC[C@@H](N)CN1C >> CC1OC=CCN1C.N  51 ± 3  332 ± 3
C[C@H]1OC[C@@H](N)CN1C >> C[C@H]1O[C@@H](CN)CN1C  12 ± 3  335 ± 3
C[C@H]1OC[C@@H](N)CN1C >> C=C(N)CN(C)C(C)O  22 ± 3  369 ± 3
C[C@H]1OC[C@@H](N)CN1C >> CC(=O)N(C)CC(C)N  -73 ± 3  479 ± 9
C#CC(CC)COC >> C=C.C=C=CCOC  113 ± 1  251 ± 1
C#CC(CC)COC >> C#CC(=C)CC.CO  58 ± 1  291 ± 1
C#CC(CC)COC >> CCC1C/C1=C\OC  4 ± 1  309 ± 2
C#CC(CC)COC >> C=O.CC=C=CCC  31 ± 1  389 ± 1